Calculated reactions, lowest barriers found (electronic energies, gas phase; reactants and products apart; closed-shell steps only; ±2 kJ/mol)

reactant: CB(CN)P(C)N
product: C[BH-](CN)CP=[NH2+]
reaction energy: 110 kJ/mol
barrier: 147 kJ/mol

reactant: CB(CN)P(C)N
product: C=[NH+][BH-](C)P(C)N
reaction energy: -5 kJ/mol
barrier: 213 kJ/mol

---

reactant: C[C@]1(P)N[C@@H]1N.OC1=CCSC1
product: CSCC=C=O.C[C@]1(P)N[C@@H]1N
reaction energy: 54 kJ/mol
barrier: 243 kJ/mol